Calculated reaction energies (electronic energies, gas phase; relative to the pair in contact; products in contact; from a machine-learned potential, ±0.5 kcal/mol)

**O=CCC=O.[Cl-]**
→ Cl.O=C/C=C/[O-]: ΔE 10 kcal/mol  (hydrogen transfer between molecules)
→ C=C[O-].O=CCl: ΔE 35 kcal/mol  (substitution at carbon)
→ CC=O.[C-]#[O+].[Cl-]: ΔE 4 kcal/mol  (loss of carbon monoxide)